Calculated relative energies of isomers, kJ/mol (electronic energies, gas phase; best shapes found; ±3 kJ/mol)

CC(=S)C(C)(C)CCl < CC(C)=C(C)SCCl < CC(C)=C(C)CSCl
0, 21, 23

---

C=C1CNC(=S)C(C)C1 < CSC1=NC[C@@]2(C)C[C@@H]12 < C=C1CC=C(SC)NC1 < CSC1=CCC2(C)CN12 < C=C1CN[C@@]2(SC)C[C@@H]12 < C=C1[CH-][NH+]=C(SC)CC1 < C=C1CC=C([SH+]C)[N-]C1 < CS[C@@]12C[C@@]3(CN1)C[C@@H]32
0, 61, 76, 121, 133, 147, 310, 328

---

CC1=CN[Si@@H]2CC[C@@]1(F)O2 < C[C@@H]1C=N[Si@@H]2CC[C@@]1(F)O2 < CC1=C(F)CC[SiH]([O-])[NH+]=C1 < CCC1(F)O[SiH]=NC=C1C < CC1=CN[Si-]2CCC1(F)[OH+]2 < CC1=C[N-][Si@@H]2CC[C@@]1(F)[OH+]2
0, 13, 129, 156, 190, 231

---

C=C/C=C/SCC(C)CC < C=C=C(C)SCC(C)CC < C=C1C[C@@H]1SC[C@H](C)CC
0, 45, 86

---

CC#CCCC(=O)Br < CC1=C(CC(=O)Br)C1 < C=C1C[C@@]12O[C@]2(C)Br < C=C(Br)OC1=C(C)C1
0, 81, 189, 220

---

C[C@@H]1CCC(=O)[C@@H](C)O1 < C[C@@H]1CC=C(O)[C@@H](C)O1 < CCOC(C)CC=C=O < C=CC/C=C(/O)C(C)O
0, 34, 99, 105